Calculated reactions (gas phase, no zero-point energy; from a machine-learned potential, ±0.4 kcal/mol)

reaction, barrier (kcal/mol)
N[C@]1(F)C2=C[C@H]21 -> NC(F)=C1C=C1 | 37.9
N[C@]1(F)C2=C[C@H]21 -> F.N=C1C2=CC12 | 53.0